Easiest reactions found, calculated (electronic energies, gas phase; closed-shell steps only; ±0.7 kcal/mol)

S=C1CNCCSN1CCl
- SC12CN1CCSN2CCl: barrier 55.2 kcal/mol, reaction energy 29.2 kcal/mol
- SC1=CNCCSN1CCl: barrier 61.1 kcal/mol, reaction energy 11.9 kcal/mol  ([1,3] hydrogen shift)
- S=CCNC/C(S)=N/CCl: barrier 61.2 kcal/mol, reaction energy 16.9 kcal/mol
- S=CC[NH2+]C/C([S-])=N/CCl: barrier 62.8 kcal/mol, reaction energy 21.7 kcal/mol
- C=C(S)N(CCl)SCC=N: barrier 64.6 kcal/mol, reaction energy 22.4 kcal/mol
- S=CCNCC(=S)NCCl: barrier 73.2 kcal/mol, reaction energy 8.6 kcal/mol
- C=NCCSN(C=S)CCl: barrier 97.9 kcal/mol, reaction energy 15.4 kcal/mol